Calculated barriers (gas phase, no zero-point energy; relative to separate molecules)

CCC(CC)[C:1]1(C)[CH2:2][S:3]1 → CCC(CC)/[C:1](C)=[CH:2]/[SH:3] (rearrangement): broken C1-S3, C2-H4; formed S3-H4; activation energy 54.9 ± 2.1 kcal/mol

CCC(CC)[C:1]1([CH3:2])C[S:3]1 → CCC(CC)[C:1](C[SH:3])=[CH2:2] (rearrangement): broken C1-S3, C2-H4; formed S3-H4; activation energy 54.9 ± 0.6 kcal/mol

CC[CH:1](CC)[C:2]1(C)C[S:3]1 → CC[C:1](CC)=[C:2](C)C[SH:3] (rearrangement): broken C1-H4, C2-S3; formed S3-H4; activation energy 55.3 ± 0.7 kcal/mol

CC[CH:1](CC)[C:2]1(C)[CH2:3][S:4]1 → CC[CH:1](CC)[CH2:3][C:2](C)=[S:4] (rearrangement): broken C1-C2, C3-S4; formed C1-C3; activation energy 71.5 ± 2.1 kcal/mol

CCC(CC)[C:1]1([CH3:2])[CH2:3][S:4]1 → CCC(CC)[C:1]([CH2:3][CH3:2])=[S:4] (rearrangement): broken C1-C2, C3-S4; formed C2-C3; activation energy 73.8 ± 2.1 kcal/mol

---

CC[C:1]1(/C=N/C)[CH2:2][O:3]1 → CC[CH:1](/C=N/C)[CH:2]=[O:3] (rearrangement): broken C1-O3, C2-H4; formed C1-H4; activation energy 52.3 ± 2.1 kcal/mol

C/N=C/[C:2]1([CH2:1]C)C[O:3]1 → C/N=C/[C:2](C[OH:3])=[CH:1]\C (rearrangement): broken C1-H4, C2-O3; formed O3-H4; activation energy 61.0 ± 0.6 kcal/mol

CC[C:1]1(/[CH:2]=N/C)C[O:3]1 → CC[C:1](C[OH:3])=[C:2]=NC (rearrangement): broken C1-O3, C2-H4; formed O3-H4; activation energy 72.5 ± 0.6 kcal/mol

CC[C:1]1(/C=N/[CH3:2])O[CH2:3]1 → CC/[C:1](=C\N=[CH2:2])O[CH3:3] (rearrangement): broken C1-C3, C2-H4; formed C3-H4; activation energy 92.6 ± 0.6 kcal/mol

---

COC(=O)[c:2]1cccc[cH:1]1.C[N+](=[CH2:3])[O-:4] → COC(=O)[C@@:2]12C=CC=C[C@@H:1]1[O:4]N(C)[CH2:3]2 ([3+2] cycloaddition): formed C1-O4, C2-C3; activation energy 26.2 ± 1.0 kcal/mol

COC(=O)c1ccc[cH:2][cH:1]1.C[N+](=[CH2:3])[O-:4] → COC(=O)C1=CC=C[C@H:2]2[C@@H:1]1[O:4]N(C)[CH2:3]2 (cycloaddition): formed C1-O4, C2-C3; activation energy 26.8 ± 1.0 kcal/mol

C[N+](=[CH2:3])[O-:4].C[O:2][C:1](=O)c1ccccc1 → CN([CH2:3][O:2]C)[O:4][C:1](=O)c1ccccc1 (two become one): broken C1-O2; formed C1-O4, O2-C3; activation energy 41.6 ± 1.0 kcal/mol

---

Cc1[nH]s[nH]n(C)[n:2]1.N=C(C#[CH:1])SBr → Cc1[nH+]s[nH]n(C)[n:2]1[CH:1]=C=C([NH-])SBr (addition): formed C1-N2; activation energy 26.6 ± 1.0 kcal/mol

Cc1[n:3]n(C)[nH]s[nH:4]1.N=C(SBr)[C:2]#[CH:1] → Cc1[n:3](/[CH:1]=[CH:2]/C(=N)SBr)n(C)[nH]s[n:4]1 (addition): broken N4-H5; formed C1-N3, C2-H5; activation energy 44.5 ± 1.0 kcal/mol